Isomers by computed energy, kcal/mol (gas phase, electronic energies; best shapes found; machine-learned potential, ±0.8 kcal/mol)

isomer,energy
C[SiH2]C(=O)C1(O)CCN(O)S1,0
C[SiH2]C(=O)C1(O)CCN(S)O1,8
C[SiH2]C(=O)C(=O)CCN(O)S,15